Easiest reactions found, calculated (electronic energies, gas phase; reactants and products apart)

C1CSSS1.C=CC(C)SN
  C=CC(C)SNSSCCS   barrier 2.00 ± 0.09 eV, reaction energy 0.04 ± 0.03 eV
  C[C@H](CC[C@@H]1CSSS1)SN   barrier 3.40 ± 0.04 eV, reaction energy -1.10 ± 0.03 eV  (addition)

* * *

CSCC(=O)C(=O)CCl
  C=C(O)C(=O)CCl.C=S   barrier 1.93 ± 0.03 eV, reaction energy 1.32 ± 0.03 eV
  CSCC1(O)O/C1=C/Cl   barrier 2.40 ± 0.03 eV, reaction energy 1.62 ± 0.03 eV
  CSCC(=O)/C(O)=C\Cl   barrier 3.08 ± 0.03 eV, reaction energy 0.31 ± 0.03 eV  ([1,3] hydrogen shift)
  C[S+]1[CH-]C1(O)C(=O)CCl   barrier 3.22 ± 0.03 eV, reaction energy 2.51 ± 0.03 eV
  O=C1CSCC1(O)CCl   barrier 3.55 ± 0.03 eV, reaction energy -0.49 ± 0.03 eV